Isomers by computed energy, kcal/mol (gas phase, no zero-point energy; best shapes found)

isomer,energy
C[C@H]1C(=N)SC(=O)[C@]1(Cl)CO,0
N=C1CCC(Cl)(CO)C(=O)S1,3 ± 1
N=C=CCC(Cl)(CO)C(O)=S,33 ± 1
C=CC(=N)S/C(O)=C(/Cl)CO,37 ± 1

---

isomer,energy
C=C(C)N=C(CC)CC,0
C=CCN=C(CC)CC,8 ± 1
C/C=C(\CC)N1CC1C,19 ± 1

---

isomer,energy
C/C=P\OC(=S)C(C)O,0
C/C=P/OC(=S)C(C)O,1 ± 1
C[C@H]1O[C@@H](C)C(=S)OP1,2 ± 1

---

isomer,energy
CB(C)CC(C)CN,0
CBCC(CC)CN,12 ± 1
CB[C@H](C)[C@H](C)CN,13 ± 1

---

isomer,energy
O=N[C@H]1SC(=O)[C@@H]1C#CC=S,0
O=C=C(C#CC=S)C(S)N=O,13 ± 1
O=[NH+]C1SC(=O)C1=C=C=C[S-],15 ± 2

---

isomer,energy
C[C@@H]1CCS[C@H]1SS,0
C[C@H]1[C@H](SS)S[C@H]1C,14 ± 1
C[C@@H](C=S=S)[C@H](C)S,23 ± 1
C=C[C@@H](C)[C@@H](S)SS,23 ± 1